Calculated relative energies of isomers, kcal/mol (electronic energies, gas phase; best shapes found; ±0.8 kcal/mol)

isomer,energy
C=C(C)C(CCCO)N=C=O,0.0
C=C(C)[C@@H]1NC(=O)[C@@H]1CCO,2.2
C=C(C)[C@@H]1N=C(O)[C@@H]1CCO,20.3
C=C(C)C1NC(O)=C1CCO,31.4